Easiest reactions found, calculated (electronic energies, gas phase; reactants and products apart; closed-shell steps only)

From CNC/C(Cl)=C\N=N
* CN/C=C(Cl)\C=N/N, Ea = 172 ± 2 kJ/mol   ΔE -50 ± 2 kJ/mol
* CNCC1(Cl)C=NN1, Ea = 192 ± 2 kJ/mol   ΔE +30 ± 2 kJ/mol
* C=C(Cl)/C=N\NNC, Ea = 198 ± 2 kJ/mol   ΔE +67 ± 2 kJ/mol
* CN1CC(Cl)C=NN1, Ea = 267 ± 3 kJ/mol   ΔE -8 ± 2 kJ/mol
* CN/C=C(Cl)/C=N/N, Ea = 314 ± 9 kJ/mol   ΔE -54 ± 2 kJ/mol


From C#C/C(C)=N/O.C=CP
* CC1=C=CCC(P)N1O, Ea = 117 ± 3 kJ/mol   ΔE -19 ± 3 kJ/mol
* C#CC(C)(CC=P)NO, Ea = 120 ± 3 kJ/mol   ΔE -46 ± 3 kJ/mol
* CC1=C=CC(P)CN1O, Ea = 130 ± 3 kJ/mol   ΔE -19 ± 3 kJ/mol
* C#CC(C)N(O)CC=P, Ea = 147 ± 3 kJ/mol   ΔE -19 ± 3 kJ/mol
* C#C[C@](C)(N=O)[C@@H](C)P, Ea = 158 ± 3 kJ/mol   ΔE -28 ± 3 kJ/mol
* C#CC(C)(CCP)N=O, Ea = 160 ± 3 kJ/mol   ΔE -33 ± 3 kJ/mol
* C#CC(=C)N(O)CCP, Ea = 181 ± 3 kJ/mol   ΔE -31 ± 3 kJ/mol


From C=NC(=S)C(=O)CCO
* C=NC1(S)OCCC1=O, Ea = 132 ± 3 kJ/mol   ΔE -15 ± 3 kJ/mol
* O=C1CCOCNC1=S, Ea = 201 ± 3 kJ/mol   ΔE -73 ± 3 kJ/mol
* C=NC(=S)C1(O)CCO1, Ea = 224 ± 3 kJ/mol   ΔE +46 ± 3 kJ/mol
* CN=C=S.O=C=CCO, Ea = 255 ± 3 kJ/mol   ΔE +40 ± 3 kJ/mol
* C=CO.C=NC(S)=C=O, Ea = 255 ± 3 kJ/mol   ΔE +132 ± 3 kJ/mol
* O=C1CCOCN=C1S, Ea = 270 ± 3 kJ/mol   ΔE -33 ± 3 kJ/mol
* C=NC1=C(O)CCOS1, Ea = 295 ± 3 kJ/mol   ΔE +32 ± 3 kJ/mol


From B/C=C\NC.S=C1ONS1
* BONSC(=S)/C=C\NC, Ea = 44 ± 3 kJ/mol   ΔE -235 ± 3 kJ/mol


From CCC(O)=C=CO
* CCC(=O)/C=C/O, Ea = 147 ± 1 kJ/mol   ΔE -119 ± 1 kJ/mol
* C#CC(=O)CC.O, Ea = 183 ± 1 kJ/mol   ΔE +25 ± 1 kJ/mol
* CC/C(O)=C\C=O, Ea = 185 ± 1 kJ/mol   ΔE -113 ± 1 kJ/mol
* CCC#CC=O.O, Ea = 192 ± 1 kJ/mol   ΔE +34 ± 1 kJ/mol
* CC.O=C=C=CO, Ea = 375 ± 9 kJ/mol   ΔE +31 ± 1 kJ/mol


From N#CC1CNNC1=O
* N#CC1CNN=C1O, Ea = 230 ± 2 kJ/mol   ΔE +32 ± 2 kJ/mol
* C=[NH+]N/C([O-])=C\C#N, Ea = 239 ± 2 kJ/mol   ΔE +204 ± 2 kJ/mol
* N#CC1=C(O)NNC1, Ea = 292 ± 2 kJ/mol   ΔE +63 ± 2 kJ/mol
* N#CC1=C([O-])[NH2+]NC1, Ea = 327 ± 2 kJ/mol   ΔE +124 ± 2 kJ/mol
* O=C1NNCC12C=N2, Ea = 351 ± 9 kJ/mol   ΔE +169 ± 2 kJ/mol
* N=C=CCNN=C=O, Ea = 356 ± 2 kJ/mol   ΔE +155 ± 2 kJ/mol
* N#C[C@H]1C(=O)[C@H]1NN, Ea = 373 ± 2 kJ/mol   ΔE +222 ± 2 kJ/mol
* N=C1C2CN1NC2=O, Ea = 411 ± 2 kJ/mol   ΔE +156 ± 2 kJ/mol


From OC[C@H]1C[C@H](S)C1=C=S
* SC1=C2[C@@H](CO1)C[C@@H]2S, Ea = 171 ± 3 kJ/mol   ΔE +3 ± 3 kJ/mol
* OCC(C=C=S)CC=S, Ea = 182 ± 3 kJ/mol   ΔE -12 ± 3 kJ/mol
* O/C=C\CC(S)C#CS, Ea = 194 ± 3 kJ/mol   ΔE +30 ± 3 kJ/mol
* OC[C@H]1C[C@@H]2S[C@]12C=S, Ea = 209 ± 9 kJ/mol   ΔE -29 ± 3 kJ/mol
* C=O.S=CC1=CCC1S, Ea = 225 ± 3 kJ/mol   ΔE +75 ± 3 kJ/mol
* OCC1C=CC1=C=S.S, Ea = 261 ± 9 kJ/mol   ΔE +104 ± 3 kJ/mol
* S=C1OC[C@H]2C[C@H](S)[C@H]12, Ea = 272 ± 3 kJ/mol   ΔE -3 ± 3 kJ/mol
* CC(CO)C(=C=S)C=S, Ea = 294 ± 3 kJ/mol   ΔE -59 ± 3 kJ/mol
* C=O.S=C=C1CCC1S, Ea = 397 ± 3 kJ/mol   ΔE +87 ± 3 kJ/mol


From CC1=CC1(Br)/C=C\N=N
* CC1=CC(Br)=CC=NN1, Ea = 155 ± 3 kJ/mol   ΔE -207 ± 3 kJ/mol
* CC1=CNN=CC=C1Br, Ea = 161 ± 3 kJ/mol   ΔE -195 ± 3 kJ/mol


From CC(=O)OCCCF
* C=CCF.CC(=O)O, Ea = 219 ± 2 kJ/mol   ΔE +70 ± 2 kJ/mol
* C=CCOC(C)=O.F, Ea = 266 ± 2 kJ/mol   ΔE +59 ± 2 kJ/mol
* C=C(O)OCCCF, Ea = 310 ± 2 kJ/mol   ΔE +116 ± 2 kJ/mol
* CC1(F)OCCCO1, Ea = 311 ± 3 kJ/mol   ΔE +10 ± 2 kJ/mol
* C=C=O.OCCCF, Ea = 321 ± 2 kJ/mol   ΔE +169 ± 2 kJ/mol
* C[C@]1(O)OCC[C@H]1F, Ea = 387 ± 2 kJ/mol   ΔE +29 ± 2 kJ/mol
* C=O.CC(=O)CCF, Ea = 413 ± 2 kJ/mol   ΔE +134 ± 2 kJ/mol


From C=C=NC(C)C.CSC1=NC1C
* C=C(N=C(C)C)N1[C@H](C)[C@H]1SC, Ea = 140 ± 4 kJ/mol   ΔE -137 ± 4 kJ/mol
* CSC1(C/C=N\C(C)C)N=C1C, Ea = 151 ± 4 kJ/mol   ΔE -111 ± 4 kJ/mol
* CSC1=N/C(=N\C(C)C)CC1C, Ea = 186 ± 4 kJ/mol   ΔE -317 ± 4 kJ/mol


From CCCC1=NOCC1
* CCCC1=CC[OH+][N-]1, Ea = 305 ± 2 kJ/mol   ΔE +246 ± 2 kJ/mol
* C=O.CCCC1=NC1, Ea = 327 ± 9 kJ/mol   ΔE +120 ± 2 kJ/mol
* C/C=C(/CCC)N=O, Ea = 341 ± 2 kJ/mol   ΔE +95 ± 2 kJ/mol
* C=CC(CCC)N=O, Ea = 354 ± 3 kJ/mol   ΔE +125 ± 2 kJ/mol
* CCC[C@]12C[C@H]1ON2, Ea = 409 ± 3 kJ/mol   ΔE +204 ± 2 kJ/mol


From C=C1O[C@H](C=O)[C@H]1[C@@H](C)S
* C[C@@H](S)[C@H]1C(=O)C[C@@H]1C=O, Ea = 190 ± 9 kJ/mol   ΔE -79 ± 3 kJ/mol
* C[C@H]1SC[C@H]2O[C@H](C=O)[C@H]21, Ea = 327 ± 9 kJ/mol   ΔE -67 ± 3 kJ/mol
* C=C=CC(C)S.O=CC=O, Ea = 331 ± 3 kJ/mol   ΔE +116 ± 3 kJ/mol